[1,6] hydrogen shift, calculated reaction energy and barrier (gas phase, electronic energies; closed-shell steps only)

(reaction energy, barrier; kJ/mol)
C=C(F)S/N=C\N>>CC(F)=S=NC=N  +101 ± 2  132 ± 2
C1=CN=CCN=1>>[C]1C=NCC=N1  +16 ± 2  203 ± 9
C#CC(C)C#CBC>>C=[C-]C(C)C#C[B+]C  +203 ± 2  206 ± 2
C#COC=C=C>>C#C/C=[O+]\[C-]=C  +134 ± 8  226 ± 1
C=C(C)O/C(F)=C/C>>C=C[C-](F)[O+]=C(C)C  +191 ± 9  292 ± 3
C=C/C(N)=C/B(N)C(C)N>>C/C=C(N)\C=[B-](/N)C(C)=[NH2+]  +98 ± 9  294 ± 3